Partners for COC(=O)OCCl: lowest computed barriers found (electronic energies, gas phase; relative to separate molecules; closed-shell steps only; ±0.7 kcal/mol)

| partner | products | barrier (kcal/mol) | reaction energy (kcal/mol) |
|---|---|---|---|
| dimethylborane | COC(OCCl)OB(C)C | 13 | -34 |
| hydroxyborane | COC1(OCCl)O[BH2-][OH+]1 | 17 | 16 |
| formic acid | COC(O)(OC=O)OCCl | 20 | 9 |
| nitrone | COC1(OCCl)OCN(C)O1 | 27 | 0 |
| formonitrile oxide | COC1(OCCl)OC=NO1 | 29 | -17 |
| hydrogen fluoride | COC(O)(F)OCCl | 33 | 6 |
| cyclopentadiene | CO[C@@]1(OCCl)O[C@H]2C=C[C@@H]1C2 | 39 | 10 |
| methanol | COC(O)(OC)OCCl | 42 | 1 |
| ethanol | CCOC(O)(OC)OCCl | 42 | 1 |
| 2-methoxybutadiene | COC1=CCOC(OC)(OCCl)C1 | 42 | -5 |
| hydroxylamine | COC(O)(ON)OCCl | 43 | 2 |
| methyl vinyl ether | COC(CC(=O)OCCl)OC | 45 | -15 |
| hydrogen cyanide | COC(=O)/N=C\OCCl | 63 | -4 |